Easiest reactions found, calculated (gas phase, electronic energies; reactants and products apart; closed-shell steps only; from a machine-learned potential)

Start: CN(NC#CF)C(=O)Cl
1. C/N=C(\Cl)OC(F)=C=N; barrier 31.1 ± 0.7 kcal/mol, reaction energy -22.5 ± 0.6 kcal/mol  ([3,3] sigmatropic shift)
2. CN(N=C=CF)C(=O)Cl; barrier 33.3 ± 0.6 kcal/mol, reaction energy -26.8 ± 0.6 kcal/mol
3. C/N=C(/Cl)OC(F)=C=N; barrier 37.9 ± 0.6 kcal/mol, reaction energy -19.1 ± 0.6 kcal/mol  ([3,3] sigmatropic shift)
4. C=NC(=O)Cl.N=C=CF; barrier 39.0 ± 0.7 kcal/mol, reaction energy -19.4 ± 0.6 kcal/mol
5. C/N=[NH+]\[C-]=C(\F)C(=O)Cl; barrier 47.0 ± 0.6 kcal/mol, reaction energy -1.5 ± 0.6 kcal/mol  ([1,4] shift of a group)
6. CN=C=O.N=C=C(F)Cl; barrier 47.9 ± 0.7 kcal/mol, reaction energy -28.2 ± 0.6 kcal/mol
7. C[N+]1(C(=O)Cl)N[C-]=C1F; barrier 53.7 ± 0.6 kcal/mol, reaction energy 48.4 ± 0.6 kcal/mol  (ring closure (ring of 4))
8. CN1N=C=C(F)C1(O)Cl; barrier 68.4 ± 0.6 kcal/mol, reaction energy 24.0 ± 2.1 kcal/mol


Start: C#CC1C[NH+]1[BH2-]C
1. C#CC=C.CBN; barrier 48.1 ± 0.5 kcal/mol, reaction energy -34.0 ± 0.5 kcal/mol
2. BN1CC1C#C.C; barrier 48.9 ± 0.5 kcal/mol, reaction energy 0.8 ± 0.5 kcal/mol  (loss of methane)
3. BNCC(C)C#C; barrier 67.9 ± 2.1 kcal/mol, reaction energy -41.8 ± 0.5 kcal/mol
4. C=C1C2C[N+]12[BH2-]C; barrier 78.4 ± 0.6 kcal/mol, reaction energy 14.3 ± 0.5 kcal/mol
5. C#CC(C)[NH+]1[BH2-]C1; barrier 92.4 ± 0.5 kcal/mol, reaction energy -10.8 ± 0.5 kcal/mol


Start: CNCC(O)Br.N=CC(O)N=S
1. CN(C[C@@H](O)Br)SN[C@H](O)C=N; barrier 25.6 ± 0.8 kcal/mol, reaction energy -32.9 ± 0.8 kcal/mol  (addition)
2. CNC[C@@H](Br)OSN[C@H](O)C=N; barrier 40.6 ± 0.8 kcal/mol, reaction energy -24.8 ± 0.8 kcal/mol  (addition)


Start: C=C1CC(CC)C(=S)S1
1. CCC1CC(=S)CC1=S; barrier 66.8 ± 0.7 kcal/mol, reaction energy 6.6 ± 0.6 kcal/mol  ([1,3] shift of a group)
2. C=C(C/C=C/C)SC=S; barrier 67.2 ± 0.6 kcal/mol, reaction energy 27.6 ± 0.6 kcal/mol
3. C=C(S)CC(=C=S)CC; barrier 72.9 ± 0.6 kcal/mol, reaction energy 29.0 ± 0.6 kcal/mol
4. C=C1CS/C(=C/CC)S1; barrier 74.4 ± 0.6 kcal/mol, reaction energy 9.7 ± 0.6 kcal/mol  ([3,3] sigmatropic shift)
5. CCC1=C([S-])[S+]=C(C)C1; barrier 75.4 ± 2.1 kcal/mol, reaction energy 29.3 ± 2.1 kcal/mol  ([1,4] hydrogen shift)
6. C=C=CC(CC)C(=S)S; barrier 90.0 ± 2.1 kcal/mol, reaction energy 35.3 ± 0.6 kcal/mol